Computed reactions, easiest found (gas phase, no zero-point energy; reactants and products apart)

Start: CC(=N)C#N.N

| product | barrier (kcal/mol) | reaction energy (kcal/mol) | kind |
|---|---|---|---|
| CC(N)(N)C#N | 45.1 ± 0.4 | -12.8 ± 0.4 | addition |
| CC(=N)C(=N)N | 48.0 ± 0.4 | -16.0 ± 0.4 | addition |
| C#N.CC(=N)N | 50.2 ± 0.4 | -1.4 ± 0.4 |  |
| CC(=C=N)NN | 77.2 ± 0.5 | 39.7 ± 0.4 | addition |

Start: CC(=N)OC(C)=O.N

| product | barrier (kcal/mol) | reaction energy (kcal/mol) | kind |
|---|---|---|---|
| CC(=N)N.CC(=O)O | 26.9 ± 0.6 | -7.9 ± 0.6 |  |
| CC(=N)O.CC(N)=O | 31.3 ± 0.6 | -7.8 ± 0.6 |  |
| CC(=O)OC(C)(N)N | 45.9 ± 0.6 | -15.5 ± 0.6 | addition |

Start: CC=N.N

| product | barrier (kcal/mol) | reaction energy (kcal/mol) | kind |
|---|---|---|---|
| CC(N)N | 45.4 ± 0.3 | -12.6 ± 0.3 | addition |
| CC(=N)N.[H][H] | 77.7 ± 0.3 | 5.9 ± 0.3 |  |
| C.N=CN | 85.3 ± 0.3 | -5.5 ± 0.3 |  |